Isomers by computed energy, kcal/mol (gas phase, no zero-point energy; best shapes found; ±0.8 kcal/mol)

C=N[C@H]1CN[C@](C)(OCC)C1 < C=NC(C)(C/C=N\C)OCC < C=NC(C)(C[C]NC)OCC
0, 16, 48